Easiest reactions found, calculated (gas phase, electronic energies; products apart)

Reactant: CN[C@@H](C)C[C@](F)(NCl)OC
Product: CNC(C)C/C(=N/Cl)OC.F
Reaction energy: +37 ± 3 kJ/mol
Barrier: 173 ± 3 kJ/mol

Reactant: CN[C@@H](C)C[C@](F)(NCl)OC
Product: CNC(C)C/C(=N\Cl)OC.F
Reaction energy: +16 ± 3 kJ/mol
Barrier: 179 ± 3 kJ/mol

Reactant: CN[C@@H](C)C[C@](F)(NCl)OC
Product: CNC(C)/C=C(/NCl)OC.F
Reaction energy: +87 ± 3 kJ/mol
Barrier: 207 ± 3 kJ/mol

Reactant: CN[C@@H](C)C[C@](F)(NCl)OC
Product: CNC(C)C/C(F)=N\Cl.CO
Reaction energy: +69 ± 3 kJ/mol
Barrier: 242 ± 3 kJ/mol

Reactant: CN[C@@H](C)C[C@](F)(NCl)OC
Product: CN[C@@H](C)CN[C@](F)(Cl)OC
Reaction energy: -91 ± 3 kJ/mol
Barrier: 254 ± 3 kJ/mol

Reactant: CN[C@@H](C)C[C@](F)(NCl)OC
Product: C.C/N=C\CC(F)(NCl)OC
Reaction energy: +72 ± 3 kJ/mol
Barrier: 369 ± 9 kJ/mol

Reactant: CN[C@@H](C)C[C@](F)(NCl)OC
Product: C/C=N/C.COC(C)(F)NCl
Reaction energy: +62 ± 3 kJ/mol
Barrier: 431 ± 3 kJ/mol